Lowest calculated barriers found (gas phase, no zero-point energy; reactants and products apart; closed-shell steps only)

reaction, reaction energy, barrier (kcal/mol)
C/C=C\OC(=O)C(C)(N)S>>C/C=C\OC(=O)C(C)([NH3+])[S-],+17.8 ± 0.7,28.5 ± 0.7
C/C=C\OC(=O)C(C)(N)S>>C/C=C\O[C@@]1(O)S[C@]1(C)N,+20.1 ± 0.7,36.5 ± 0.7
C/C=C\OC(=O)C(C)(N)S>>C/C=C\OC(=O)C(C)=N.S,+14.9 ± 0.7,44.3 ± 2.1
C/C=C\OC(=O)C(C)(N)S>>C=C(N)C(=O)O/C=C\C.S,+15.9 ± 0.7,47.6 ± 0.7
C/C=C\OC(=O)C(C)(N)S>>C/C=C\O.CC(=[NH2+])C(=O)[S-],+29.5 ± 0.7,48.0 ± 0.7
C/C=C\OC(=O)C(C)(N)S>>CC(=[NH2+])C(=O)[S-].CCC=O,+21.0 ± 0.7,53.3 ± 0.7
O=C=C(C#CBr)C1C=N1>>N#C/C=C(/C#CBr)C=O,-43.1 ± 0.6,26.8 ± 2.1
O=C=C(C#CBr)C1C=N1>>BrC#CC#COC1C=N1,+34.1 ± 0.6,54.6 ± 0.6
O=C=C(C#CBr)C1C=N1>>O=C=C=C=C(Br)N1C=C1,+39.0 ± 0.6,54.7 ± 0.6
O=C=C(C#CBr)C1C=N1>>O=C1C2=C=C(Br)N3[C@H]1[C@H]23,+46.3 ± 0.7,57.0 ± 0.6
C=NC(N=O)N(C)CC>>C#N.CCN(C)/C=N/O,-19.5 ± 0.6,27.7 ± 0.7
C=NC(N=O)N(C)CC>>C=N/C=N/O.C=NCC,-0.6 ± 0.6,33.7 ± 0.6
C=NC(N=O)N(C)CC>>C=N/C(N[O-])=[N+](\C)CC,-10.3 ± 0.7,38.6 ± 0.7
C=NC(N=O)N(C)CC>>C/N=C/N=O.C=NCC,+16.1 ± 0.6,43.4 ± 0.7
C=NC(N=O)N(C)CC>>C/C=N/C.C/N=C/N=O,+12.1 ± 0.6,45.3 ± 0.7
C=NC(N=O)N(C)CC>>C=N/C(=N\O)N(C)CC,-23.6 ± 0.6,62.9 ± 2.1
C[C@@H]1C=C(Cl)[C@]1(N)CN>>C/C=C/C(Cl)=C(/N)CN,-14.9 ± 0.6,25.9 ± 0.6
C[C@@H]1C=C(Cl)[C@]1(N)CN>>C=N.CC1CC(Cl)=C1N,+18.1 ± 0.6,55.3 ± 0.6
C[C@@H]1C=C(Cl)[C@]1(N)CN>>CC(/C=C/Cl)/C(N)=C/N,-9.4 ± 0.6,56.9 ± 0.6
C[C@@H]1C=C(Cl)[C@]1(N)CN>>C[C@@H]1C[C@@]2(Cl)N[C@@]12CN,+8.9 ± 0.6,81.3 ± 0.6
CCNC(C)=C=NCBr>>C/C=[NH+]/[C-](C)/C=N/CBr,-1.3 ± 0.6,34.1 ± 0.6
CCNC(C)=C=NCBr>>CC/N=C(\C)[C]NCBr,+18.1 ± 0.6,39.3 ± 0.6
N=CCPCO>>C=PCC=N.O,+9.0 ± 0.4,56.2 ± 0.4
N=CCPCO>>C=O.N=CCP,+19.2 ± 0.4,56.3 ± 0.4
N=CCPCO>>NC1CPCO1,-12.8 ± 0.4,60.2 ± 0.4
N=CCPCO>>CPCOC=N,-5.9 ± 0.4,90.9 ± 0.4
CN1C(=O)OCC12COC2>>C=C1COC(=O)N1C.C=O,+3.0 ± 0.7,59.2 ± 2.1
CN1C(=O)OCC12COC2>>CN(C=O)C1(C=O)COC1,+17.4 ± 0.7,90.8 ± 0.7
CC1=C(Br)CO1.N=CN1OC1S>>C[C@@]12OC[C@]1(Br)NC=N[C@@H](S)O2,-84.6 ± 0.9,28.4 ± 2.2
CC1=C(Br)CO1.N=CN1OC1S>>C=C1OC[C@@]1(Br)[C@@H](N)N1O[C@@H]1S,-24.5 ± 0.8,32.0 ± 0.8
CC1=C(Br)CO1.N=CN1OC1S>>C[C@@]1(NCN2O[C@H]2S)OC=C1Br,-18.2 ± 0.8,36.4 ± 0.8
CC(CCl)CC(=O)O[SiH2]Br>>CC(C=C=O)CCl.O[SiH2]Br,+36.6 ± 0.7,60.8 ± 0.7
CC(CCl)CC(=O)O[SiH2]Br>>CC(CCl)CC=O.O=[SiH]Br,+47.8 ± 0.7,61.1 ± 0.7
CC(CCl)CC(=O)O[SiH2]Br>>C=C(C)CC(=O)O[SiH2]Br.Cl,+18.7 ± 0.7,62.8 ± 0.7
CC(CCl)CC(=O)O[SiH2]Br>>C=C(O)O[SiH2]Br.C=CCCl,+51.5 ± 0.7,70.3 ± 0.7
CC(CCl)CC(=O)O[SiH2]Br>>CC(/C=C(/O)O[SiH2]Br)CCl,+24.7 ± 0.7,76.3 ± 0.7
CC(CCl)CC(=O)O[SiH2]Br>>CC(C)CC(=O)O[SiH](Cl)Br,-37.1 ± 0.7,79.9 ± 0.7
CC/C(C)=C/C(C)(C)C(=O)P>>CCC(C)C=C(C)C.O=C=P,+10.0 ± 0.8,53.9 ± 0.8
CC/C(C)=C/C(C)(C)C(=O)P>>C=C(C=C(C)C)CC.O=CP,+28.9 ± 0.8,61.3 ± 0.8
CC/C(C)=C/C(C)(C)C(=O)P>>C/C=C(\C)[C@@H]1C(C)(C)[C@]1(O)P,+18.6 ± 0.8,69.2 ± 0.8
CC/C(C)=C/C(C)(C)C(=O)P>>CC/C(C)=C/C(C)C.O=C=P,+11.0 ± 0.8,75.1 ± 0.8
CC(Cl)(CF)SCC=N>>C/C(=C/F)SCC=N.Cl,+16.0 ± 0.6,45.0 ± 0.6
CC(Cl)(CF)SCC=N>>CC(F)(Cl)CSCC=N,-6.3 ± 0.6,65.5 ± 0.6
CC(Cl)(CF)SCC=N>>N[C@@H]1CS[C@](Cl)(CF)C1,-16.1 ± 0.6,72.5 ± 2.1
CC(Cl)(CF)SCC=N>>CC(Cl)(CF)S/C=C/N,-3.5 ± 0.6,85.7 ± 0.6
CC(Cl)(CF)SCC=N>>C#N.CSC(C)(Cl)CF,+6.5 ± 0.6,101.1 ± 0.6
CC[C@@H](Cl)[C@@H](O)CN>>C/C=C/C(O)CN.Cl,+18.2 ± 0.6,51.1 ± 0.6
CC[C@@H](Cl)[C@@H](O)CN>>CC/C=C(\O)CN.Cl,+13.8 ± 0.6,56.7 ± 0.6
CC[C@@H](Cl)[C@@H](O)CN>>C=C(O)C(Cl)CC.N,+11.6 ± 0.6,72.0 ± 0.6
CC[C@@H](Cl)[C@@H](O)CN>>CCC(Cl)/C=C\N.O,+8.2 ± 0.6,77.3 ± 0.6
CC[C@@H](Cl)[C@@H](O)CN>>CCCCl.NCC=O,+16.5 ± 0.6,94.3 ± 0.6
CC[C@@H](Cl)[C@@H](O)CN>>CCC(Cl)C=O.CN,+19.0 ± 0.6,98.3 ± 0.6